Lowest calculated barriers found (gas phase, no zero-point energy; products apart; machine-learned potential)

**C[C@@H](O)C[C@H]1C(=O)C=C1O**

| product | reaction energy (kcal/mol) | barrier (kcal/mol) |
|---|---|---|
| CC(O)C/C=C(\O)C=C=O | 7.0 ± 0.4 | 30.9 ± 0.4 |
| CC(O)C/C=C(/O)C=C=O | 7.1 ± 0.4 | 32.5 ± 0.4 |
| C[C@@H]1C[C@@H]2C(O)=C[C@]2(O)O1 | 7.1 ± 0.4 | 47.1 ± 0.4 |
| C=C(O)[C@H]1C[C@@H](C)OC1=O | -23.6 ± 0.4 | 63.1 ± 0.4 |
| CC(O)CC1C(=O)CC1=O | -2.3 ± 0.4 | 70.9 ± 0.4 |

* * *

**CC(=C/O)/N=N/CN**

| product | reaction energy (kcal/mol) | barrier (kcal/mol) |
|---|---|---|
| C/C(C=O)=N/NCN | -6.3 ± 0.6 | 3.8 ± 0.6 |
| CC1=NN(CN)C1O | 11.9 ± 0.6 | 48.1 ± 0.6 |

* * *

**CC(=C=O)[C@@]12CO[C@@H]1C2**

| product | reaction energy (kcal/mol) | barrier (kcal/mol) |
|---|---|---|
| C=C(CC=O)C(C)=C=O | -35.3 ± 0.4 | 36.3 ± 2.0 |
| CC1=C2COC2CC1=O | -26.4 ± 0.4 | 46.1 ± 0.4 |
| C=O.CC(=C=O)C1=CC1 | 25.2 ± 0.4 | 68.3 ± 2.0 |

* * *

**C=C1N[C@@H]2C[C@@H]2C(=S)S1**

| product | reaction energy (kcal/mol) | barrier (kcal/mol) |
|---|---|---|
| C=C=N[C@@H]1C[C@@H]1C(=S)S | 21.4 ± 0.6 | 51.0 ± 0.7 |
| S=C1CC(=S)[C@H]2C[C@H]2N1 | -15.3 ± 0.6 | 58.5 ± 0.6 |
| C=C1S[C@]2(S)[C@H]3C[C@H]3N12 | 34.1 ± 0.7 | 70.2 ± 0.6 |
| CC(=N)SC(=S)C1C=C1 | 31.0 ± 0.6 | 70.9 ± 0.6 |
| C=CC1CC(=N)SC1=S | -19.3 ± 0.6 | 72.6 ± 0.6 |
| C=C1N=CCCC(=S)S1 | -9.6 ± 0.6 | 76.5 ± 0.6 |
| C=C(S)NC1CC1=C=S | 34.5 ± 0.6 | 77.7 ± 0.6 |